Loss of formaldehyde, calculated (gas phase, electronic energies; products apart; closed-shell steps only)

barrier, reaction energy in kJ/mol
C#CNCOC>>C=O.CC=C=N  354 ± 2  -30 ± 2
COC(=O)C(=O)C(=O)NC(C)=O>>C=O.CC(=O)NC(=O)C(O)=C=O  303 ± 4  178 ± 4
CC(=O)OCC(=C=O)CCO>>C=C(C=O)COC(C)=O.C=O  251 ± 2  79 ± 2
C=C/C(=C\C)[C@@H](C)[C@@H](N)CO>>C=C/C(=C\C)C(C)CN.C=O  419 ± 3  87 ± 3
CCC[C@@]1(OC)[C@@H](O)N1C>>C=O.CCC[C@H]1[C@@H](O)N1C  330 ± 3  56 ± 3
CC#CC(=O)C=O>>C=C=C=C=O.C=O  340 ± 1  145 ± 1
COc1ccc(C(=O)C(=O)C=O)cc1>>C=O.O=CC(=O)C(=O)c1ccccc1  439 ± 3  62 ± 2
NCC(=O)C(=O)CO>>C=O.NCC(O)=C=O  225 ± 2  182 ± 2
O=C(CF)C(=O)CCO>>C=O.CC(=O)C(=O)CF  410 ± 3  74 ± 3
O=C=C(F)CO>>C=O.OC#CF  257 ± 2  239 ± 2